Isomers, calculated energies in kcal/mol (gas phase, no zero-point energy; best shapes found; machine-learned potential, ±0.6 kcal/mol)

isomer,energy
CC1=C(N)C(S)OC1,0
C[C@@H]1CO[C@H]2S[C@@]12N,1
C[C@@H]1CO[C@@H](S)C1=N,1
CC(C#N)COCS,3
C=C(C)C(=N)C(O)S,6
CC(CO)C(=N)C=S,11
C=CCOC(S)C=N,27